[1,3] hydrogen shift, calculated (electronic energies, gas phase; closed-shell steps only; ±0.6 kcal/mol)

(barrier, reaction energy; kcal/mol)
C=C(C(F)C#N)N(C)CN>>C/C(=C(/F)C#N)N(C)CN  63.4  -4.3
CC(N)(N)C(=O)CCl>>CC(N)(N)/C(O)=C/Cl  74.1  6.0
CC1CCCC(=S)C1=O>>CC1CCC=C(S)C1=O  59.4  -6.8
O=P(O)(O)OCCl>>O=P([O-])([OH2+])OCCl  44.7  31.4
O=P(O)(O)OCOC(F)(F)F>>O=P([O-])([OH2+])OCOC(F)(F)F  47.6  32.2
C[C@@H]1C=C[C@H](F)OC1=O>>CC1=C(O)OC(F)C=C1  70.0  11.0
COCCOP(=O)(O)O>>COCCOP(=O)([O-])[OH2+]  50.9  26.3
O=C1C2=C(O)C=C[C@@H]1[C@H](F)C2>>O=C1C=C[C@H]2C(=O)[C@@H]1C[C@H]2F  28.6  -44.0
C#CC/N=C(/CC)CCl>>C#CCN/C(=C/C)CCl  64.1  1.0
SN1CC=CC=N1>>[S-]N1CC=CC=[NH+]1  34.2  15.2